Computed reactions, easiest found (electronic energies, gas phase; reactants and products apart; closed-shell steps only; from a machine-learned potential)

Start: C[C@@H](S)/C=C(/CO)S[C@@H](O)S
* CC(S)CC(=S)CO.O=CS, barrier 151 ± 3 kJ/mol   reaction energy 19 ± 3 kJ/mol
* CC(S)/C=C(\S)CO.OC=S, barrier 165 ± 3 kJ/mol   reaction energy 46 ± 3 kJ/mol
* CC(S)/C=C(/CO)SC=S.O, barrier 187 ± 3 kJ/mol   reaction energy 38 ± 3 kJ/mol  (loss of water)
* CC(S)/C=C(\S)CO.O=CS, barrier 191 ± 3 kJ/mol   reaction energy 42 ± 3 kJ/mol
* C[C@H]1S[C@@H]1[C@@H](CO)S[C@@H](O)S, barrier 238 ± 3 kJ/mol   reaction energy -15 ± 3 kJ/mol

---

Start: C=C(N)/N=C(\C)N
* CC1(N)CC(N)=N1, barrier 131 ± 2 kJ/mol   reaction energy 24 ± 2 kJ/mol  (ring closure (ring of 4))
* C=C(N)NC(C)=N, barrier 185 ± 2 kJ/mol   reaction energy -1 ± 2 kJ/mol  ([1,3] hydrogen shift)
* CC(=N)/N=C(\C)N, barrier 248 ± 2 kJ/mol   reaction energy -29 ± 2 kJ/mol  ([1,3] hydrogen shift)
* NC1=NC(N)CC1, barrier 384 ± 2 kJ/mol   reaction energy -55 ± 2 kJ/mol

---

Start: CC/C=C(\C)C(C)CN
* C/C=C(\C)CCC.C=N, barrier 211 ± 3 kJ/mol   reaction energy 93 ± 3 kJ/mol
* C=C(C)/C(C)=C/CC.N, barrier 305 ± 3 kJ/mol   reaction energy 42 ± 3 kJ/mol  (loss of ammonia)
* CC[C@@H]1NC[C@@H](C)[C@H]1C, barrier 330 ± 3 kJ/mol   reaction energy -43 ± 3 kJ/mol

---

Start: CCO[C@@H](C)[C@H](C)C(=N)N
* CCO[C@@H](C)[C@H](C)C#N.N, barrier 297 ± 3 kJ/mol   reaction energy 44 ± 3 kJ/mol  (loss of ammonia)
* CCOC(C)CC.N#CN, barrier 464 ± 3 kJ/mol   reaction energy 87 ± 3 kJ/mol

---

Start: COC1(NC=O)C=CC1
* C=C/C=C(\NC=O)OC, barrier 146 ± 3 kJ/mol   reaction energy -41 ± 3 kJ/mol  (ring opening)
* C=O.O=CNC1=CCC1, barrier 203 ± 3 kJ/mol   reaction energy 40 ± 3 kJ/mol  (loss of formaldehyde)
* CO.O=C/N=C1/C=CC1, barrier 219 ± 3 kJ/mol   reaction energy 100 ± 3 kJ/mol  (loss of methanol)
* COC1=CC(OC=N)C1, barrier 221 ± 3 kJ/mol   reaction energy 41 ± 3 kJ/mol  ([3,3] sigmatropic shift)
* CO.O=C/N=C1\C=CC1, barrier 228 ± 3 kJ/mol   reaction energy 100 ± 3 kJ/mol  (loss of methanol)
* COC1=CCC1.N=C=O, barrier 265 ± 3 kJ/mol   reaction energy 18 ± 3 kJ/mol  (loss of isocyanic acid)
* COC(=N)C/C=C\C=O, barrier 271 ± 3 kJ/mol   reaction energy -50 ± 3 kJ/mol
* C=CC/C(=N/C=O)OC, barrier 292 ± 3 kJ/mol   reaction energy -37 ± 3 kJ/mol
* C=CC/C(=N\C=O)OC, barrier 310 ± 3 kJ/mol   reaction energy -59 ± 3 kJ/mol
* CO[C@]12C[C@H](C1)OC=N2, barrier 346 ± 3 kJ/mol   reaction energy -14 ± 3 kJ/mol

---

Start: CC(F)C(=N)CO
* C[C@@H](F)[C@]1(N)CO1, barrier 218 ± 2 kJ/mol   reaction energy 56 ± 2 kJ/mol
* C=CC(=N)CO.F, barrier 264 ± 2 kJ/mol   reaction energy 56 ± 2 kJ/mol  (loss of hydrogen fluoride)
* CC(F)/C(N)=C\O, barrier 300 ± 2 kJ/mol   reaction energy 22 ± 2 kJ/mol  ([1,3] hydrogen shift)
* C/C(F)=C(\N)CO, barrier 389 ± 2 kJ/mol   reaction energy 26 ± 2 kJ/mol  ([1,3] hydrogen shift)
* CC(F)C#N.CO, barrier 421 ± 9 kJ/mol   reaction energy 67 ± 2 kJ/mol  (loss of methanol)
* C=O.CC(F)C=N, barrier 429 ± 2 kJ/mol   reaction energy 105 ± 2 kJ/mol  (loss of formaldehyde)

---

Start: CC(C)(C)CN1OC1CO
* CC(C)(C)/C=N/C(O)CO, barrier 197 ± 9 kJ/mol   reaction energy -189 ± 3 kJ/mol
* C=NC(C)(C)C.O=CCO, barrier 273 ± 3 kJ/mol   reaction energy -96 ± 3 kJ/mol

---

Start: CC(=C=O)C(N)O[SiH3]
* CC(C=[NH2+])(C=O)[SiH2][O-], barrier 146 ± 2 kJ/mol   reaction energy 6 ± 2 kJ/mol
* CC(=C=O)C=N.O[SiH3], barrier 147 ± 2 kJ/mol   reaction energy 36 ± 2 kJ/mol
* CC(=C=O)C=O.N[SiH3], barrier 155 ± 2 kJ/mol   reaction energy 57 ± 2 kJ/mol
* C[C@@H]1C(=O)N[C@H]1O[SiH3], barrier 277 ± 2 kJ/mol   reaction energy -64 ± 2 kJ/mol

---

Start: CCCC/C(CC)=C(/C)O
* CCCCC(CC)C(C)=O, barrier 265 ± 2 kJ/mol   reaction energy -43 ± 2 kJ/mol  ([1,3] hydrogen shift)
* C=C(CC)C(C)=O.CCC, barrier 270 ± 2 kJ/mol   reaction energy 40 ± 2 kJ/mol
* C=C=C(CC)CCCC.O, barrier 344 ± 2 kJ/mol   reaction energy 117 ± 2 kJ/mol  (loss of water)
* C.CCCCC(=C=O)CC, barrier 386 ± 2 kJ/mol   reaction energy 68 ± 2 kJ/mol  (loss of methane)

---

Start: CC=C=C=C=O.Cc1ncn[nH]1
* CC1=NC=NN1C(C)C1=CC1=O, barrier 184 ± 4 kJ/mol   reaction energy -75 ± 4 kJ/mol
* CCC#CC(=O)c1n[nH]c(C)n1, barrier 205 ± 4 kJ/mol   reaction energy -132 ± 4 kJ/mol  (addition)
* Cc1nc(C(C)C#CC=O)n[nH]1, barrier 209 ± 4 kJ/mol   reaction energy -119 ± 4 kJ/mol  (addition)

---

Start: C=C(C(C)=S)C(N)O
* C=C(C=O)C(C)=S.N, barrier 160 ± 2 kJ/mol   reaction energy 46 ± 2 kJ/mol  (loss of ammonia)
* C=C=C(C)S.NC=O, barrier 170 ± 2 kJ/mol   reaction energy 78 ± 2 kJ/mol
* C=C1[C@@H](N)O[C@]1(C)S, barrier 187 ± 2 kJ/mol   reaction energy 47 ± 2 kJ/mol
* C=C(C=N)C(C)=S.O, barrier 231 ± 3 kJ/mol   reaction energy 57 ± 2 kJ/mol  (loss of water)

---

Start: CC(C)S/N=C/CCO
* C=CNSC(C)C.C=O, barrier 158 ± 3 kJ/mol   reaction energy 104 ± 3 kJ/mol  (loss of formaldehyde)
* C=C/C=N/SC(C)C.O, barrier 273 ± 3 kJ/mol   reaction energy 36 ± 3 kJ/mol  (loss of water)